Calculated reactions, lowest barriers found (gas phase, no zero-point energy; closed-shell steps only; from a machine-learned potential)

Reactions of O/C=C/C1NO1

| product | barrier (kcal/mol) | reaction energy (kcal/mol) | kind |
|---|---|---|---|
| [O-]/[NH+]=C/C=C/O | 38.0 ± 2.0 | -9.1 ± 0.4 | ring opening |
| NC(=O)/C=C/O | 40.2 ± 2.1 | -71.9 ± 0.4 |  |

Reactions of CC(=O)CC1CSCS1

| product | barrier (kcal/mol) | reaction energy (kcal/mol) | kind |
|---|---|---|---|
| C/C(O)=C/C1CSCS1 | 70.4 ± 0.6 | +9.7 ± 0.6 | [1,3] hydrogen shift |
| C=C(O)CC1CSCS1 | 71.0 ± 0.6 | +11.2 ± 0.6 | [1,3] hydrogen shift |
| CC(=O)C/C=C/SCS | 72.6 ± 0.6 | +20.3 ± 0.6 |  |
| CC(=O)C/C=C\SCS | 74.8 ± 0.6 | +20.7 ± 0.6 |  |

Reactions of CCCC(N)(S)N=N

| product | barrier (kcal/mol) | reaction energy (kcal/mol) | kind |
|---|---|---|---|
| CCCC([NH3+])([S-])N=N | 29.0 ± 0.6 | +17.1 ± 0.6 | [1,3] hydrogen shift |
| CCCC(N)([S-])[NH+]=N | 31.8 ± 0.6 | +20.8 ± 0.6 | [1,3] hydrogen shift |